Easiest reactions found, calculated (gas phase, electronic energies; reactants and products apart; closed-shell steps only)

{"reactant": "CC1=C2SN=CC2[BH2-][OH+]1", "reactions_kj_mol": [{"product": "CC1=C2SN=CC2BO1.[H][H]", "reaction_energy": -45, "barrier": 111, "error": 3, "type": "loss of hydrogen"}, {"product": "C[C-]1[OH+][BH2-]C2=C1[S+]=NC2", "reaction_energy": 183, "barrier": 222, "error": 9, "type": "[1,2] hydrogen shift"}, {"product": "C=C1[OH+][BH2-]C(C=N)C1=S", "reaction_energy": 3, "barrier": 357, "error": 3}]}


{"reactant": "CB(N)NS.CCC(=S)SN", "reactions_kj_mol": [{"product": "CCC(SN)SSNB(C)N", "reaction_energy": -95, "barrier": 133, "error": 3, "type": "addition"}, {"product": "CCC(SN)SNB(C)NS", "reaction_energy": 1, "barrier": 273, "error": 3, "type": "addition"}, {"product": "CCC(S)(CB(N)NS)SN", "reaction_energy": -47, "barrier": 273, "error": 3, "type": "addition"}]}


{"reactant": "CCC(S)(CON)SC", "reactions_kj_mol": [{"product": "CCC(=S)CON.CS", "reaction_energy": 81, "barrier": 169, "error": 3, "type": "loss of methanethiol"}, {"product": "CC/C(S)=C/ON.CS", "reaction_energy": 77, "barrier": 266, "error": 9, "type": "loss of methanethiol"}, {"product": "C/C=C(\\S)CON.CS", "reaction_energy": 82, "barrier": 282, "error": 9, "type": "loss of methanethiol"}, {"product": "CCC(S)(C=O)SC.N", "reaction_energy": -149, "barrier": 300, "error": 3, "type": "loss of ammonia"}]}


{"reactant": "C/C=C(\\C)C=O.SC=C=CCl", "reactions_kj_mol": [{"product": "C/C=C(\\C)C(O)/C(C=S)=C/Cl", "reaction_energy": -117, "barrier": 80, "error": 3, "type": "addition"}, {"product": "C/C=C(\\C)C(O)SC=C=CCl", "reaction_energy": -39, "barrier": 108, "error": 3, "type": "addition"}, {"product": "C[C@H]1[C@@H](S)/C(=C\\Cl)[C@]1(C)C=O", "reaction_energy": -131, "barrier": 112, "error": 3, "type": "[2+2] cycloaddition"}, {"product": "CC[C@](C)(C=O)[C@@H](Cl)C#CS", "reaction_energy": -77, "barrier": 159, "error": 3, "type": "addition"}]}